Loss of hydrogen sulfide: 6 computed examples (gas phase, electronic energies; products apart; closed-shell steps only)

(barrier, reaction energy; eV)
- CCC(C)(CO)C(=N)S → CCC(C)(C#N)CO.S: 2.27 ± 0.03, 0.27 ± 0.03
- C/N=C(\N(C)C)C(C)(C)S → C=NC(=C(C)C)N(C)C.S: 2.85 ± 0.03, 0.90 ± 0.03
- CC/N=C(\S)C(N)F → CCN=C=C(N)F.S: 2.86 ± 0.02, 1.90 ± 0.02
- CC(S)Cl → C=CCl.S: 3.15 ± 0.09, 0.97 ± 0.01
- CSC1=C(C(=O)S)C1F → CSC1=C(F)C1=C=O.S: 3.24 ± 0.03, 2.73 ± 0.03
- FC(F)(F)OC(Cl)CS → C=C(Cl)OC(F)(F)F.S: 3.64 ± 0.03, 1.06 ± 0.03